Lowest calculated barriers found (gas phase, electronic energies; reactants and products apart; closed-shell steps only; from a machine-learned potential)

Reactions of CC/C(=N\N(C)C)SC
1. CCN(C)C.CSC#N; ΔE -1.8 ± 0.6 kcal/mol, Ea = 82.5 ± 0.7 kcal/mol
2. C=S.CC/C=N\N(C)C; ΔE 33.2 ± 0.6 kcal/mol, Ea = 111.5 ± 0.6 kcal/mol

* * *

Reactions of BC1CC1
1. BCC=C; ΔE -2.2 ± 0.3 kcal/mol, Ea = 30.8 ± 0.3 kcal/mol
2. B=CCC; ΔE 13.7 ± 0.3 kcal/mol, Ea = 45.4 ± 0.4 kcal/mol
3. B1[C@@H]2C[C@H]12.[H][H]; ΔE 37.7 ± 0.3 kcal/mol, Ea = 49.4 ± 0.4 kcal/mol
4. B/C=C\C; ΔE -6.1 ± 0.3 kcal/mol, Ea = 60.0 ± 0.6 kcal/mol

* * *

Reactions of CC1=COCC1C#N
1. C/C(C#N)=C(/C)C=O; ΔE -3.6 ± 0.6 kcal/mol, Ea = 71.6 ± 0.6 kcal/mol
2. CC1=C[OH+]C[C-]1C#N; ΔE 65.0 ± 0.6 kcal/mol, Ea = 75.2 ± 0.6 kcal/mol
3. C=C=COCC=C=N; ΔE 59.5 ± 0.6 kcal/mol, Ea = 77.3 ± 0.6 kcal/mol

* * *

Reactions of FC1ONSS1.c1noc2c1OCN2
1. F[C@@H]1ON([C@]23NCO[C@H]2C=NO3)SS1; ΔE -25.8 ± 1.0 kcal/mol, Ea = 44.4 ± 1.0 kcal/mol